Calculated reaction energies (gas phase, no zero-point energy; reactants and products apart)

Start: C=CS[C@](C)(Cl)[C@@H](C)Br

| product | reaction energy (kcal/mol) |
|---|---|
| C=C(Cl)C(C)Br.CC=S | +20.6 ± 0.6 |
| C/C(Cl)=C(/C)Br.CC=S | +18.7 ± 0.6 |

Start: C=C(P)/C=C/S.COC=C=O

| product | reaction energy (kcal/mol) |
|---|---|
| CO[C@H]1C(=O)C[C@@]1(P)/C=C/S | -31.4 ± 0.8 |
| CO[C@H]1C(=O)CC(P)=C[C@H]1S | -58.7 ± 0.8 |
| C=C(P)C(C=S)C(=O)COC | -33.4 ± 0.8 |
| C=C(P)C(C=[SH+])/C([O-])=C\OC | +11.2 ± 2.2 |
| CO[C@H]1CC(P)=C[C@@H](S)C1=O | -55.9 ± 0.8 |

Start: C#C[C@H](C#N)[C@@H](C)O

| product | reaction energy (kcal/mol) |
|---|---|
| C=C=CC#N.CC=O | +11.7 ± 0.6 |
| C#CC=C=N.CC=O | +36.5 ± 0.6 |
| C#CC=C=N.C=CO | +45.8 ± 0.6 |
| C#C[C@@H]1C(=N)O[C@@H]1C | +10.3 ± 0.6 |
| C=C1O[C@H](C)[C@H]1C#N | -10.6 ± 0.6 |

Start: CC1(C)OBS1.COC1(Cl)CS1

| product | reaction energy (kcal/mol) |
|---|---|
| COC(Cl)CSB1OC(C)(C)S1 | -48.8 ± 0.8 |
| COC(C)(Cl)SB1OC(C)(C)S1 | -46.7 ± 0.8 |
| C.CC1(C)OB(OC2(Cl)CS2)S1 | -46.3 ± 0.8 |

Start: C/C(OC(O)F)=C(\F)Cl

| product | reaction energy (kcal/mol) |
|---|---|
| CC(=O)C(F)Cl.O=CF | -6.7 ± 0.6 |
| C/C(OC=O)=C(\F)Cl.F | +2.0 ± 0.6 |
| C/C(O)=C(\F)Cl.O=CF | +4.3 ± 0.6 |
| C/C(F)=C(\F)Cl.O=CO | +3.5 ± 0.6 |
| C=C=C(F)Cl.OC(O)F | +31.9 ± 0.6 |

Start: CC#CC(N)CS

| product | reaction energy (kcal/mol) |
|---|---|
| C=S.CC=C=CN | +29.6 ± 0.5 |
| CC1C=C(N)CS1 | -33.1 ± 0.5 |
| CC1=CC(N)CS1 | -31.5 ± 0.5 |
| CC#C/C=C/S.N | +12.9 ± 0.5 |
| C/C=C1/SCC1N | -14.1 ± 0.5 |
| C=S.CC#CCN | +29.9 ± 0.5 |
| C#CC.N=CCS | +22.1 ± 0.5 |

Start: O=CC1(N=O)NO1

| product | reaction energy (kcal/mol) |
|---|---|
| O=C/C(N=O)=[NH+]\[O-] | -13.3 ± 2.1 |
| O=CO/N=C1\NO1 | -18.8 ± 0.5 |
| O=N[C@]12ON1[C@@H]2O | +23.9 ± 0.5 |

Start: C=CCC([BH2-]C)C#[O+]

| product | reaction energy (kcal/mol) |
|---|---|
| C=CCCC(=O)BC | -19.7 ± 0.6 |
| CBC1CCCC1=O | -46.6 ± 0.6 |
| C=CC.CBC=C=O | -19.1 ± 0.6 |
| BC.C#C.C=CC=O | +49.0 ± 0.6 |